Calculated relative energies of isomers, kJ/mol (electronic energies, gas phase; best shapes found; from a machine-learned potential, ±2 kJ/mol)

| isomer | energy |
|---|---|
| CC1(C)N=CC(O)(F)N1N | 0 |
| C=NC(C)(C)N(N)C(=O)F | 11 |
| CC(C)=NCO/C(F)=N\N | 93 |

| isomer | energy |
|---|---|
| CC1=C(C)OC(N)(SN)CO1 | 0 |
| CC(=O)C(C)O/C=C(\N)SN | 15 |
| CC(=O)[C@@H]1C[C@H]([C@H](N)SN)O1 | 31 |

| isomer | energy |
|---|---|
| C/C(C=S)=C\CCO | 0 |
| CC(=C/S)/C=C/CO | 11 |
| C[C@@H](C=S)[C@H]1CCO1 | 59 |

| isomer | energy |
|---|---|
| CC(=C=S)C=O | 0 |
| O=C[C@@]12C[C@@H]1S2 | 109 |
| O/C=C1/CC1=S | 136 |
| O=CC1=C(S)C1 | 144 |
| C=C([C]S)C=O | 206 |
| O/C=C1C=C\1S | 221 |
| SC12CC1=CO2 | 361 |